Computed reactions and their energies (electronic energies, gas phase; products apart, ions in contact; closed-shell steps only; machine-learned potential)

**C=C(C)S[C@@H]1CC[C@H](C)C1**
- CC(C)=S.CC1CC=CC1: ΔE = 0.77 ± 0.03 eV


**C/C=C(\C)N(C)P(C)Cl**
- C/N=C(\C)C(C)P(C)Cl: ΔE = 0.09 ± 0.03 eV
- C=PN(C)/C(C)=C/C.Cl: ΔE = 1.76 ± 0.03 eV
- C=PCl.CC/C(C)=N\C: ΔE = 1.41 ± 0.03 eV
- C/C=C(\C)NC.C=PCl: ΔE = 1.53 ± 0.03 eV
- C/C=C1\CP(C)[NH+]1C.[Cl-]: ΔE = 1.59 ± 0.03 eV


**C[C@@H]1C[C@@]2(F)ON[C@@]2(C)[C@@H]1N**
- CC(=N)[C@H](N)[C@H](C)CC(=O)F: ΔE = -2.08 ± 0.03 eV
- C=C1[C@H](N)[C@H](C)C[C@@]1(F)ON: ΔE = 0.14 ± 0.03 eV
- C[C@@H](C=N)C[C@@]1(F)ON[C@@H]1C: ΔE = 0.69 ± 0.03 eV


**C=CC(C)/C(N)=N/SC**
- C=CC(C)C(=N)N.C=S: ΔE = 0.92 ± 0.03 eV
- C=C/C(C)=C(\N)NSC: ΔE = 0.42 ± 0.03 eV
- C/C=C\C.CSN=C=N: ΔE = 1.25 ± 0.03 eV
- CSN1CCC(C)C1=N: ΔE = -0.52 ± 0.03 eV
- C=C/C(C)=C(\[NH3+])[N-]SC: ΔE = 2.05 ± 0.03 eV
- C#C.C/C=C(/N)NSC: ΔE = 2.32 ± 0.03 eV
- C.C=CC(C)C(=N)N=S: ΔE = 1.97 ± 0.09 eV
- C=CCC.CSN=C=N: ΔE = 1.31 ± 0.03 eV